Loss of ethylene, calculated barrier and reaction energy (gas phase, no zero-point energy; products apart; closed-shell steps only; from a machine-learned potential)

barrier, reaction energy in kJ/mol
C=CC(C)[SiH2]CC>>C=C.C=C[SiH2]CC  491 ± 2  110 ± 2
C=NN(O)CC>>C/N=N/O.C=C  219 ± 2  49 ± 2
CC=C=C(CC)C1CN1C>>C=C.CCC#CC1CN1C  250 ± 3  116 ± 3
CCOC(CC)(OC)C(C)=O>>C=C.CCO/C(OC)=C(/C)O  274 ± 2  161 ± 2
CC[C@](F)(C=O)[C@@H](C)O>>C=C.CC(O)/C(F)=C\O  277 ± 3  163 ± 3
CCOCC(CO)C(C)=O>>C=C.CC(=O)C(CO)CO  310 ± 2  69 ± 2
C=C(NCCN)[SiH](S)CC>>C=C.CC[SiH](S)C(=N)CN  446 ± 9  87 ± 3
C=C(/C(F)=C/N)C(CC)SC>>C=C.CS/C=C(C)\C(F)=C\N  262 ± 3  107 ± 3
C=C(C)C(OC)N(C)CC>>C=C.C=C(C)C(NC)OC  306 ± 3  85 ± 3
C=NN(O)CC>>C/N=N\O.C=C  223 ± 2  48 ± 2
CCS/C=C(\C)SC>>C=C.CSC(C)C=S  214 ± 2  108 ± 2
CCC1(C)CC1=C=O>>C=C.CC1=C(C=O)C1  310 ± 1  174 ± 1